Computed barriers for different R in [R]C=C with phosphine (addition) (gas phase, no zero-point energy; relative to separate molecules; lowest routes found; ±0.4 kcal/mol)

R = oxiranyl: C=CC1CO1.P → PCCC1CO1

| R | barrier (kcal/mol) | reaction energy (kcal/mol) |
|---|---|---|
| methoxycarbonyl | 41.0 | -25.1 |
| formyl | 43.9 | -22.2 |
| 2-oxopropyl | 47.2 | -25.4 |
| fluoromethyl | 47.3 | -26.0 |
| oxiranyl | 48.0 | -24.5 |
| methylsulfinyl | 48.2 | -26.8 |
| cyanomethyl | 48.3 | -25.7 |
| propynyl | 49.8 | -23.5 |
| isopropenyl | 50.1 | -21.4 |
| fluoro | 51.4 | -26.1 |
| hydroxy | 53.1 | -21.1 |